Computed reactions, easiest found (gas phase, electronic energies; products apart; ±0.7 kcal/mol)

reaction, barrier, reaction energy (kcal/mol)
O[C@H](F)C1=COCO[C@H]1F -> F.O=CC1=COCOC1F | 39.0 | 7.6
O[C@H](F)C1=COCO[C@H]1F -> C=O.O=C/C(=C/F)C(O)F | 45.0 | 29.7
O[C@H](F)C1=COCO[C@H]1F -> C=O.O=C/C(=C\F)C(O)F | 54.2 | 27.3
O[C@H](F)C1=COCO[C@H]1F -> O=C[C@]1([C@H](O)F)CO[C@H]1F | 72.3 | 11.6
O[C@H](F)C1=COCO[C@H]1F -> O=CC1[C@H](F)OCO[C@H]1F | 73.3 | -1.0
O[C@H](F)C1=COCO[C@H]1F -> FC1C=COCO1.O=CF | 78.2 | 8.3